Lowest calculated barriers found (gas phase, electronic energies; relative to separate molecules; products in contact; closed-shell steps only)

Reactant: C=CP(O)CC.COCSP
Product: CCP(O)CCC(OC)SP
Barrier: 83.7 ± 0.8 kcal/mol
Reaction energy: -26.5 ± 0.8 kcal/mol

Reactant: C=CP(O)CC.COCSP
Product: CCP(O)C(CCSP)OC
Barrier: 85.6 ± 0.8 kcal/mol
Reaction energy: -23.3 ± 0.8 kcal/mol

---

Reactant: C=C(N)NO.C[C@@H]1C[C@H]1SP
Product: C=C([NH-])N.CC(/C=[S+]/P)CO
Barrier: 77.0 ± 2.2 kcal/mol
Reaction energy: 2.4 ± 2.1 kcal/mol